Computed reactions, easiest found (electronic energies, gas phase; relative to separate molecules; machine-learned potential, ±0.6 kcal/mol)

Reactions of O=C(O)CC1C=CCC1.[SiH4]
1. O[C@@H](C[C@H]1C=CCC1)O[SiH3]; ΔE = -23.7 kcal/mol, barrier 42.0 kcal/mol  (addition)

* * *

Reactions of C=CC1C=CCC1.[SiH4]
1. [SiH3]C[C@H]1[C@H]2CCC[C@@H]12; ΔE = -22.2 kcal/mol, barrier 42.5 kcal/mol
2. C[C@@H]1[C@@H]2CC[C@H]([SiH3])[C@H]12; ΔE = -21.4 kcal/mol, barrier 43.6 kcal/mol
3. [SiH3]CCC1C=CCC1; ΔE = -30.4 kcal/mol, barrier 51.6 kcal/mol  (addition)
4. C=C[C@@H]1CCC[C@H]1[SiH3]; ΔE = -27.4 kcal/mol, barrier 52.6 kcal/mol  (addition)